Calculated relative energies of isomers, kJ/mol (electronic energies, gas phase; best shapes found)

Cc1cnc(CF)o1  0
CC1=CN=C(F)CO1  57 ± 2
C=C1C=NC(F)CO1  82 ± 2
CC1C=NC(F)=CO1  99 ± 2
C=C(F)/N=C\C(C)=O  105 ± 2
FC1=N[C@H]2C[C@H]2OC1  132 ± 2
C=C=C/N=C(/F)CO  199 ± 2
CC1=[O+][CH-]C(F)=NC1  209 ± 2

CC(C)(C)CNC=N  0
CC(C)(C)C(=N)CN  16 ± 2
CC(C)(C)C(N)C=N  26 ± 2
CC(C)(C)[C@H]1N[C@H]1N  87 ± 2

CSC(Br)C=N  0
CSC/N=C\Br  11 ± 2
CS[C@H]1N[C@@H]1Br  70 ± 2

N/C(=C/S)c1ccccc1  0
S/C=N/Cc1ccccc1  18 ± 3
NC(C=S)c1ccccc1  22 ± 3
S[C@H]1N[C@H]1c1ccccc1  68 ± 3
S=CN/C=C1/C=CC=CC1  76 ± 3
S=CN/C=C1\C=CC=CC1  85 ± 3
S=CN[C@@H]1[C@H]2C=CC=C[C@H]21  122 ± 3
C1=C[C@@H]2[C@@H]3N[C@@H]3S[C@H]2C=C1  157 ± 3

C[C@@H]1[C@H](CF)NP1C  0
CP(C)C/N=C\CF  37 ± 2
CP(C)[C@H]1N[C@H]1CF  64 ± 2
CP(C)/C=[NH+]/[CH-]CF  122 ± 2

CN1[C@H]2NC[C@]1(C)N=C2CP  0
C=C1CNC(C(=N)CP)N1C  27 ± 3
C=C1CNC(/N=C/CP)N1C  39 ± 3

CSC(C)NON=O  0
CSC(CN=O)NO  6 ± 2
CSC1CN(O)ON1  18 ± 2

Fc1csc(S)n1  0
FC1=NC(=S)SC1  11 ± 2
F/C(=C/S)N=C=S  69 ± 2
FC(C=S)N=C=S  88 ± 2
F/C(C[S-])=N\C#[S+]  265 ± 9

FC[C@]1(F)OC=CO[C@H]1Br  0
O[C@H]1COC(Br)=C(F)[C@H]1F  7 ± 3
O=CCOC(Br)/C(F)=C/F  65 ± 3

CC(=O)O/C=N/Cc1ccc(C)cc1  0
CC(=O)O[C@H]1N[C@@H]1c1ccc(C)cc1  50 ± 4
CC(=O)OC(=N)/C=C1/C=CC(C)=CC1  69 ± 4